Calculated reaction energies (electronic energies, gas phase; relative to separate molecules; products apart, ions in contact; closed-shell steps only; machine-learned potential)

Start: CC[C@@]1(N(O)S)OCO[C@H]1C

| product | reaction energy (kJ/mol) |
|---|---|
| CC/C(C(C)OCO)=[N+](/[O-])S | 22 ± 3 |
| C=CC(CC)(OCO)N(O)S | 65 ± 3 |

Start: COC/C=C/N.O=CCN(Cl)Br

| product | reaction energy (kJ/mol) |
|---|---|
| COC[C@@H](C=N)[C@H](O)CN(Cl)Br | -97 ± 4 |
| COC[C@@H](C=N)[C@@H](O)CN(Cl)Br | -80 ± 4 |
| COCC(C=N)OCCN(Cl)Br | -29 ± 4 |

Start: C1CC2ON2O1.OC1=C(F)N2CN12

| product | reaction energy (kJ/mol) |
|---|---|
| O=C1N2CN2[C@@]1(F)N1OCC[C@H]1O | -357 ± 4 |

Start: C[C@@H]1N2OP[C@]12Br

| product | reaction energy (kJ/mol) |
|---|---|
| CC1[N-]O[PH+]=C1Br | 87 ± 9 |
| CC(Br)C1=NOP1 | -97 ± 2 |
| C[C@H]1N[C@]1(Br)P=O | -227 ± 2 |
| CC(=N)/C(Br)=[PH+]\[O-] | -228 ± 2 |

Start: CC(=O)N1CCCC1Br

| product | reaction energy (kJ/mol) |
|---|---|
| Br.CC(=O)N1C=CCC1 | 92 ± 3 |
| CC(=O)N1CCC(Br)C1 | 16 ± 3 |
| C=C(O)N1CCCC1Br | 95 ± 3 |
| C=CCC(Br)/N=C(/C)O | 117 ± 3 |
| C1=CNCC1.CC(=O)Br | 147 ± 3 |
| C/C(O)=N/CC/C=C\Br | 137 ± 3 |
| BrC1CCC=N1.CC=O | 157 ± 3 |

Start: CC(C)(C)[N+]#CC1CC1

| product | reaction energy (kJ/mol) |
|---|---|
| CC(C)(C)C#[N+]C1CC1 | 25 ± 3 |
| C=CCC#[N+]C(C)(C)C | -8 ± 3 |
| CC(C)(C)/[NH+]=C1/[C@H]2C[C@@H]12 | 68 ± 3 |
| C.CC(C)=[N+]=C1[C@@H]2C[C@@H]12 | 174 ± 3 |

Start: C1=NC2ON2S1.CC(Br)N1CO1

| product | reaction energy (kJ/mol) |
|---|---|
| C[C@@H](Br)N1CO[C@@H]2N=CSN1O2 | -221 ± 4 |

Start: CC(O)(F)CF

| product | reaction energy (kJ/mol) |
|---|---|
| CC(=O)CF.F | 47 ± 2 |
| C=C(O)CF.F | 94 ± 2 |
| C/C(O)=C/F.F | 85 ± 2 |
| CC1(F)CO1.F | 119 ± 2 |
| C=C(F)CF.O | 110 ± 2 |
| C/C(F)=C/F.O | 111 ± 2 |
| C.O=C(F)CF | 38 ± 2 |
| CC(=O)F.CF | 31 ± 2 |

Start: CC1=C(N)C1=S.O=CC(O)(O)S

| product | reaction energy (kJ/mol) |
|---|---|
| CC1=C(NC(O)C(O)(O)S)C1=S | -67 ± 4 |
| C[C@@H]1C(=S)[C@@]1(N)SC(O)(O)C=O | -53 ± 4 |

Start: CN1CNC1=N

| product | reaction energy (kJ/mol) |
|---|---|
| C=[NH+]/C([NH-])=N/C | 101 ± 2 |
| C=[N+](C)C(=N)[NH-] | 85 ± 2 |
| CN(C#N)CN | -32 ± 2 |
| CNCN=C=N | -5 ± 2 |
| CNCNC#N | -24 ± 2 |

Start: CP(Br)C=C=O.O=C(F)C1NO1

| product | reaction energy (kJ/mol) |
|---|---|
| CP(Br)/C=C(\O)N1OC1C(=O)F | -37 ± 4 |
| CP(Br)C#CO[C@@](O)(F)[C@@H]1NO1 | 112 ± 4 |
| CP(Br)CC(=O)O/C(F)=C1/NO1 | 39 ± 4 |

Start: C[C@@H](N)[C@H]1CS1.S=C1C[C@@H]2O[C@H]12

| product | reaction energy (kJ/mol) |
|---|---|
| C[C@@H](N)[C@H]([S-])C[O+]1[C@@H]2C(=S)C[C@@H]21 | 204 ± 4 |